Calculated relative energies of isomers, kJ/mol (gas phase, electronic energies; best shapes found; from a machine-learned potential)

CN1C(=N)O[C@H]2O[C@@H]1CC2=O < C/C(N)=N\OC1OC=CC1=O < CC(=N)N1O[C@H]2O[C@@H]1CC2=O
0, 137 ± 3, 159 ± 3

CC1=C[C@](C)(S)C[C@@H]1F < CC(=S)/C=C(/C)C(C)F < C/C(S)=C/C(C)=C(\C)F < C[C@H](F)[C@H](C)/C=C1\CS1 < CC(S)=C=C(C)C(C)F
0, 50 ± 3, 52 ± 3, 101 ± 3, 117 ± 3

C=C1CC[C@@H](C)[C@H]1Cl < C=CCC/C=C(/C)Cl < C=C(Cl)[C@H]1CC[C@H]1C
0, 69 ± 2, 83 ± 2

C/C=C1\C(=O)C=CN1C < C=Cc1c(O)ccn1C < C=CC1=[N+](C)CC=C1[O-] < C=[N+]1CC=C([O-])/C1=C\C < C\C=C1/O/C1=C/C=N/C
0, 12 ± 3, 117 ± 3, 201 ± 3, 244 ± 3

C[C@H]1O[C@H]2C[C@@H]1SC2=O < CC1=CCC(C(=O)S)O1 < CC1=CCC(C(O)=S)O1 < C[C@H]1OC2=C(O)S[C@H]1C2
0, 32 ± 3, 50 ± 3, 307 ± 3

C=C1COC2=C1CCC2=O < C=C1COC(=C=O)/C1=C\C < C=C1COC2=C1C(C)C2=O
0, 140 ± 2, 141 ± 2

O=C1CC[SiH2]C1 < OC1C=CC[SiH2]1 < O=CC1CC[SiH2]1 < C1C[C@H]2O[C@H]2[SiH2]1
0, 81 ± 2, 84 ± 2, 113 ± 2

CP1CO[C@](C)(N)[C@H]1S < CC(=N)C(S)P(C)CO < CC(N)OCP(C)C=S
0, 24 ± 3, 72 ± 3

C=CO[C@@H]1[C@@H](C)[C@H](C)C[C@@H]1O < C=C[C@H]1O[C@H](C)O[C@H]1CCC < CCCC(O)/C=C\CCC=O < CCC[C@H](O)[C@@H]1O[C@@H]2C[C@H]1C2 < C=CO[C@H](C=C)[C@@H](O)CCC < C=CO[C@@H]1[C@@H](C)O[C@H]1CCC
0, 14 ± 2, 20 ± 2, 61 ± 2, 86 ± 2, 94 ± 2

C/C=C/CC(O)CC < CC[C@H]1C[C@H](CC)O1 < CC[C@H]1[CH-][C@H](CC)[OH+]1
0, 34 ± 1, 400 ± 1